Calculated barriers (gas phase, no zero-point energy; machine-learned potential)

**CC/N=C(/S)C(C)Cl**
  CCNC(=S)C(C)Cl   barrier 26 ± 1 kcal/mol  ([1,3] hydrogen shift)
**O[N+]12C=C1[CH-]2**
  C#C/C=N/O   barrier 2 ± 1 kcal/mol
**C=CB(C)C1CN1**
  C[B-]1=CC[NH+]2CC12   barrier 34 ± 1 kcal/mol  (ring closure (ring of 5))
  CB1CCN2CC12   barrier 89 ± 1 kcal/mol
**C=C1C[C@H]1SC[C@H](C)CC**
  CC1=CC1.CCC(C)C=S   barrier 53 ± 1 kcal/mol
  C#CCCSCC(C)CC   barrier 72 ± 2 kcal/mol
  C=C=CCSCC(C)CC   barrier 73 ± 1 kcal/mol
  C=CC(=C)SCC(C)CC   barrier 76 ± 1 kcal/mol
  C=C/C=C/SCC(C)CC   barrier 79 ± 1 kcal/mol